Isomers, calculated energies in kJ/mol (gas phase, electronic energies; best shapes found; machine-learned potential)

| isomer | energy |
|---|---|
| CC(C)[C@@H]1S[C@H]1C | 0 |
| CC(C)C1CCS1 | 21 ± 2 |
| C=CCC(C)(C)S | 27 ± 2 |
| C=CC(S)C(C)C | 32 ± 2 |
| C=C[C@@H](C)[C@H](C)S | 33 ± 2 |

| isomer | energy |
|---|---|
| CCC(Cl)(C=N)CC | 0 |
| CC/C(=C/N)CCCl | 12 ± 2 |
| CCC1(C(N)Cl)CC1 | 32 ± 2 |

| isomer | energy |
|---|---|
| C=C(Cl)/C(Cl)=C/C | 0 |
| C=C(Cl)/C(Cl)=C\C | 15 ± 2 |
| CC1CC(Cl)=C1Cl | 26 ± 2 |
| Cl[C@@H]1C[C@H]2C[C@]21Cl | 69 ± 2 |
| CC1CC1=C(Cl)Cl | 93 ± 2 |

| isomer | energy |
|---|---|
| N#[N+]/C(N)=C(/[O-])O | 0 |
| N/C(C=O)=N/N=O | 174 ± 2 |
| NC(=C=O)/N=N\O | 207 ± 2 |

| isomer | energy |
|---|---|
| O=C=CC(=S)C#CCl | 0 |
| O=C=C1SC1=C=CCl | 104 ± 3 |
| O=CC1=C(C#CCl)S1 | 153 ± 3 |
| OC#CC(=S)C#CCl | 154 ± 3 |
| O=CC1=C=C=C(Cl)S1 | 159 ± 3 |

| isomer | energy |
|---|---|
| C/C=C(/C)C(=S)C(=O)Br | 0 |
| C=C/C(C)=C(/S)C(=O)Br | 2 ± 3 |
| C[C@@]12CC[C@]1(C(=O)Br)S2 | 6 ± 3 |
| CC1=CCC1(S)C(=O)Br | 22 ± 3 |
| C=C1C=C[C@@]1(S)[C@H](O)Br | 103 ± 3 |
| C=C=CC/C(S)=C(/O)Br | 126 ± 3 |
| C=C1[C@@H]2C[C@@]1(S)[C@@]2(O)Br | 181 ± 3 |

| isomer | energy |
|---|---|
| CC1=C(Cl)CC(N)C1=O | 0 |
| CC1=C(O)C(N)C=C1Cl | 65 ± 3 |
| C/C(Cl)=C(/C)C(=O)C=N | 94 ± 3 |
| C[C@@H]1C(=O)[C@@H]2C[C@@]1(Cl)N2 | 101 ± 3 |
| C[C@@]12N[C@@H](C[C@@H]1Cl)C2=O | 106 ± 3 |
| CC(=C=O)C(Cl)CC=N | 114 ± 3 |
| C[C@@H]1C(=O)[C@@]2(N)C[C@@]12Cl | 139 ± 3 |

| isomer | energy |
|---|---|
| C=C1S[C@@H](C)[C@H]1C(C)(C)N | 0 |
| C#C[C@@H]([C@H](C)S)C(C)(C)N | 67 ± 3 |
| C=C1[C@H](C(C)(C)N)[C@]1(C)S | 78 ± 3 |

| isomer | energy |
|---|---|
| C=C1C(=O)NC(=O)N1N | 0 |
| C=C1NNC(=O)NC1=O | 32 ± 3 |
| C/C(=N/N)C(=O)N=C=O | 65 ± 3 |
| C=C(NN)C(=O)N=C=O | 109 ± 3 |
| N/[NH+]=C1\CC([O-])=NC1=O | 150 ± 3 |
| N/N=C1\CC1(O)N=C=O | 265 ± 3 |

| isomer | energy |
|---|---|
| S=C1C=CN=CC1 | 0 |
| S=C1CC2=NC2C1 | 196 ± 2 |
| SC1=CC2=NC2C1 | 224 ± 2 |
| [S-]C1=CC2[NH+]=C2C1 | 263 ± 9 |
| C=C1CC2=CN2S1 | 318 ± 2 |